Loss of hydrogen bromide, calculated (electronic energies, gas phase; products apart; closed-shell steps only)

barrier, reaction energy in kJ/mol
C[C@H](S)[C@H](N)Br → Br.C[C@@H]1S[C@@H]1N: 105 ± 2, 90 ± 2
CC(=O)[C@H]1CC[C@@H]1Br → Br.CC(=O)C1C=CC1: 252 ± 2, 115 ± 2
O=C(S)Br → Br.O=C=S: 106 ± 1, -43 ± 2
C/C=C(/NC)C(C)(C)Br → Br.C=CC(NC)=C(C)C: 162 ± 3, 79 ± 3
CC1(Br)CCCC1=S → Br.C=C1CCCC1=S: 194 ± 3, 85 ± 3
C=C[C@H](C)C[C@@H](C)Br → Br.C=CCC(C)C=C: 224 ± 2, 98 ± 3
C[C@]1(Br)CC[C@H]1Cl → Br.CC1=CCC1Cl: 235 ± 2, 95 ± 2
C[C@]1(Br)CC[C@H]1Cl → Br.C=C1CCC1Cl: 250 ± 2, 100 ± 2
C=C[C@H](C)C[C@@H](C)Br → Br.C=CC(C)/C=C/C: 217 ± 2, 91 ± 3
C=C1CN[C@](S)([C@@H](O)Br)O1 → Br.C=C1CNC(S)(C=O)O1: 164 ± 3, 63 ± 3